Computed reactions and their energies (electronic energies, gas phase; products apart; closed-shell steps only; machine-learned potential, ±3 kJ/mol)

# C=C=CC(C)(C)C(=O)F
- C#CC.C=C(C)C(=O)F: reaction energy +89 kJ/mol
- C#CCOC(F)=C(C)C: reaction energy +149 kJ/mol
- C=C(F)C1C(=O)C1(C)C: reaction energy +92 kJ/mol
- C#C[C@H]1C(C)(C)[C@@]1(O)F: reaction energy +128 kJ/mol
- C=C=C1C(C)(C)C1(O)F: reaction energy +166 kJ/mol
- C=C1C(=O)C(C)(C)C1F: reaction energy +16 kJ/mol
- C=C=CC(C)(C)F.[C-]#[O+]: reaction energy +60 kJ/mol

---

# CCC(CC)CS
- C=C(CC)CC.S: reaction energy +78 kJ/mol
- CCC(C)(S)CC: reaction energy -10 kJ/mol
- CCC(C=S)CC.[H][H]: reaction energy +141 kJ/mol
- CCCC(S)CC: reaction energy -5 kJ/mol